Easiest reactions found, calculated (electronic energies, gas phase; relative to separate molecules; products apart, ions in contact; closed-shell steps only; machine-learned potential)

**CB1[C@@H](C)C[C@]1(N=C=O)ON**

| product | reaction energy (kcal/mol) | barrier (kcal/mol) |
|---|---|---|
| C=CCC(BC)(N=C=O)ON | 4.5 ± 0.8 | 24.6 ± 0.8 |
| CB1[C@@H](C)C[C@@]12N=C(O)NO2 | 2.4 ± 0.8 | 51.6 ± 0.8 |

---

**CN=[N+]=[N-].SCCl**

| product | reaction energy (kcal/mol) | barrier (kcal/mol) |
|---|---|---|
| CNSCCl.N#N | -62.1 ± 0.5 | 34.9 ± 2.1 |
| CN[N+](=[N-])SCCl | 12.1 ± 0.5 | 35.5 ± 0.6 |
| CN=[N+]=NCCl.[SH-] | 59.5 ± 2.1 | 71.2 ± 2.1 |
| C/N=[N+](\S)[N-]CCl | 19.6 ± 0.6 | 82.5 ± 2.1 |

---

**ClCOc1ccccc1.O=[O+][O-]**

| product | reaction energy (kcal/mol) | barrier (kcal/mol) |
|---|---|---|
| ClCO[C@@]12C=CC=C[C@@H]1OOO2 | -26.8 ± 0.9 | 13.6 ± 0.8 |
| ClCOC1=CC=C[C@@H]2OOO[C@H]12 | -21.6 ± 0.9 | 17.2 ± 0.9 |
| ClCOC1=C[C@@H]2OOO[C@@H]2C=C1 | -23.4 ± 0.9 | 18.7 ± 0.9 |
| OOOc1cccc(OCCl)c1 | -44.8 ± 0.8 | 33.6 ± 2.2 |
| OOOc1ccc(OCCl)cc1 | -43.7 ± 0.8 | 34.3 ± 2.2 |

---

**CC([NH3+])CF**

| product | reaction energy (kcal/mol) | barrier (kcal/mol) |
|---|---|---|
| C=CCF.[NH4+] | 16.1 ± 0.4 | 55.3 ± 0.3 |
| C/C=C\F.[NH4+] | 14.2 ± 0.4 | 56.7 ± 0.3 |
| CCC=[NH2+].F | -3.6 ± 0.3 | 57.1 ± 0.3 |
| C/C=C/F.[NH4+] | 16.2 ± 0.4 | 58.5 ± 0.3 |
| [NH3+]CCCF | -2.4 ± 0.3 | 61.0 ± 0.4 |
| CC(F)C[NH3+] | -1.3 ± 0.3 | 64.8 ± 0.3 |
| C=C(C)[NH3+].F | 3.5 ± 0.3 | 72.5 ± 0.4 |
| CC(=[NH2+])CF.[H][H] | 26.2 ± 0.3 | 82.6 ± 0.4 |
| CC(N)[CH+]F.[H][H] | 83.8 ± 0.3 | 85.0 ± 0.3 |

---

**C=C1CCOC(=C)C1**

| product | reaction energy (kcal/mol) | barrier (kcal/mol) |
|---|---|---|
| C=CC(=C)CC(C)=O | -5.4 ± 0.3 | 61.6 ± 0.3 |
| C=CC(=C)CC(=C)O | 6.6 ± 0.3 | 76.7 ± 0.3 |
| C=C1CCCC(=O)C1 | -21.9 ± 0.3 | 77.1 ± 2.0 |
| C#COCCC(=C)C | 43.2 ± 0.3 | 125.0 ± 0.3 |

---

**BO.Cc1ccc(CCl)cc1**

| product | reaction energy (kcal/mol) | barrier (kcal/mol) |
|---|---|---|
| CC1(BO)C=CC(CCl)=CC1 | 0.8 ± 0.8 | 39.6 ± 0.8 |
| CC1=CCC(CCl)=CC1BO | -2.0 ± 0.8 | 43.7 ± 0.8 |
| C[C@H]1C=C[C@@](BO)(CCl)C=C1 | 2.4 ± 0.8 | 44.1 ± 0.8 |
| CC1=CC(BO)C(CCl)=CC1 | -1.8 ± 0.8 | 44.2 ± 0.8 |
| C[C@]1(BO)C=C[C@H](CCl)C=C1 | 3.0 ± 0.8 | 46.4 ± 0.8 |
| BO[C@@H]1C=C(C)C=C[C@H]1CCl | 19.1 ± 0.8 | 65.8 ± 0.8 |

---

**CCC(S)C(=O)C(=O)OC**

| product | reaction energy (kcal/mol) | barrier (kcal/mol) |
|---|---|---|
| CC[C@@H]1S[C@@]1(O)C(=O)OC | 4.0 ± 0.7 | 41.1 ± 0.7 |
| CCC1SC(=O)C1=O.CO | 21.4 ± 0.7 | 48.3 ± 0.7 |
| CCC1SC1=O.COC=O | 23.7 ± 0.7 | 62.2 ± 0.7 |
| C=C.COC(=O)/C(O)=C/S | 27.6 ± 0.7 | 71.0 ± 0.7 |
| CC/C(S)=C(/O)C(=O)OC | 2.8 ± 0.7 | 72.6 ± 0.7 |
| CC[C@@H]1S[C@@](O)(OC)C1=O | 16.6 ± 0.7 | 80.8 ± 0.7 |

---

**C=C(F)C1=C(NN(S)CC)N1**

| product | reaction energy (kcal/mol) | barrier (kcal/mol) |
|---|---|---|
| C=C(F)C1=C([NH-])N1.CCN=[SH+] | 11.1 ± 2.1 | 23.6 ± 2.1 |
| C=C(F)C1=NC1=N.CCNS | -28.9 ± 0.8 | 23.9 ± 2.1 |
| CCN(S)NC1=NC/1=C(\C)F | -27.4 ± 0.8 | 34.9 ± 0.8 |
| C=C(F)C1=C(/N=N/CC)N1.S | 6.9 ± 0.8 | 41.5 ± 2.1 |
| C=C=C1N=C1NN(S)CC.F | -1.3 ± 0.8 | 43.3 ± 0.8 |
| CCN1NC2=C(N2)C(F)CS1 | -15.6 ± 0.8 | 70.6 ± 0.9 |

---

**CC(O)(F)P.NC(O)C[SiH3]**

| product | reaction energy (kcal/mol) | barrier (kcal/mol) |
|---|---|---|
| C[C@@](F)(P)O[SiH2]C[C@H](N)O.[H][H] | -17.5 ± 0.7 | 42.5 ± 0.7 |

---

**CC([NH3+])c1ccc(F)cc1**

| product | reaction energy (kcal/mol) | barrier (kcal/mol) |
|---|---|---|
| CC=[NH2+].Fc1ccccc1 | 14.4 ± 0.7 | 50.7 ± 0.7 |
| C.[NH2+]=Cc1ccc(F)cc1 | 9.6 ± 0.7 | 77.8 ± 0.7 |
| CC([NH3+])c1cc#ccc1.F | 72.8 ± 0.7 | 98.8 ± 0.7 |

---

**C=[N+](C)[O-].ClCc1cccs1**

| product | reaction energy (kcal/mol) | barrier (kcal/mol) |
|---|---|---|
| CN([O-])CC1C=CC(CCl)=[S+]1 | 18.6 ± 2.1 | 22.7 ± 2.1 |
| C=NC.O=S1C=CC=C1CCl | 6.7 ± 0.8 | 80.1 ± 2.2 |

---

**C/C=C(/C)C1NCO1**

| product | reaction energy (kcal/mol) | barrier (kcal/mol) |
|---|---|---|
| C/C=C(/C)C=N.C=O | -1.0 ± 0.6 | 32.2 ± 0.6 |
| C/C=C(/C)C=O.C=N | -3.0 ± 0.6 | 41.1 ± 0.6 |